Loss of hydrogen cyanide, calculated barrier (electronic energies, gas phase; closed-shell steps only)

barrier in kcal/mol
C#CC(=C)ON=C | C#CC(C)=O.C#N | 26.4 ± 0.6
[C-]#[N+]NC=N | C#N.[C-]#[N+]N | 67.5 ± 0.3
CSNCCC=N | C#N.CCNSC | 104.6 ± 0.5
C=NCC(=C=C=S)C(C)C | C#N.C=C(C=C=S)C(C)C | 41.8 ± 0.7
CCC(=C=O)[SiH](C#N)OC | C#N.CCC(=C=O)/[Si-]=[O+]/C | 84.2 ± 0.7
C=NC(OCC)C(=C)C=S | C#N.CCO/C=C(\C)C=S | 40.0 ± 0.7
CC/C=C/CC=N | C#N.C/C=C/CC | 98.2 ± 0.5
CCCC(C)C=N | C#N.CCCCC | 100.2 ± 0.5
CC/C=C/CC=N | C#N.C=CCCC | 44.5 ± 0.5
N=CC#CCCNO | C#CCCNO.C#N | 98.5 ± 0.6